Calculated reactions (gas phase, no zero-point energy; from a machine-learned potential)

N#CC(=C(Br)Br)C(N)C#CN
  NC=C=C(N)N=C=C=C(Br)Br   activation energy 201 ± 3 kJ/mol
  N=C=C1N[C]C(=C(Br)Br)C1N   activation energy 316 ± 4 kJ/mol

C=C1CC(CCl)=C1C
  C=C=C(C)C(=C)CCl   activation energy 178 ± 2 kJ/mol
  C=C1CC(=C)C1=C.Cl   activation energy 189 ± 2 kJ/mol
  CC1=C(C)/C(=C/Cl)C1   activation energy 301 ± 2 kJ/mol
  C=C1[C@]2(CCl)C[C@@]12C   activation energy 343 ± 2 kJ/mol
  CC1=CC(CCl)=C1C   activation energy 367 ± 2 kJ/mol
  C#CC/C(=C/C)CCl   activation energy 380 ± 9 kJ/mol
  C#C/C(C)=C(\C)CCl   activation energy 447 ± 2 kJ/mol

C#COCC(Br)=C=S
  C=C(Br)C(=S)C=C=O   activation energy 83 ± 2 kJ/mol